Calculated start, saddle point and product (gas phase, electronic energies; ±0.6 kcal/mol)

CNC([SiH3])C([O-])=C=[N+]=S → CNC([SiH3])C1=C=NSO1 (ring closure (ring of 5))

Reactant (Å):
C 1.88 -0.63 0.47
N 0.97 -0.01 -0.48
C 0.01 0.90 0.11
Si -0.92 1.75 -1.32
C -0.98 0.32 1.11
C -1.33 -1.08 0.83
N -1.24 -2.17 0.41
S -1.15 -3.66 -0.12
O -1.48 0.94 2.01
H 2.54 -1.30 -0.06
H 1.37 -1.19 1.26
H 2.49 0.15 0.94
H 0.52 -0.70 -1.06
H 0.54 1.69 0.65
H 0.03 2.62 -2.04
H -2.06 2.52 -0.80
H -1.40 0.67 -2.21

Transition state (Å), 42.9 kcal/mol above it:
C 2.17 -0.03 0.55
N 1.21 0.54 -0.40
C -0.12 0.66 0.17
Si -1.14 1.69 -1.07
C -0.80 -0.65 0.40
C -0.51 -1.81 -0.51
N -1.31 -2.74 -0.06
S -2.28 -2.57 1.15
O -1.65 -0.76 1.33
H 3.14 -0.12 0.06
H 1.87 -1.02 0.91
H 2.27 0.64 1.40
H 1.15 -0.07 -1.21
H -0.08 1.22 1.10
H -0.68 3.08 -0.97
H -2.57 1.59 -0.73
H -0.89 1.15 -2.42

Product (Å), at 38.7 kcal/mol:
C 2.17 0.01 0.56
N 1.22 0.59 -0.38
C -0.14 0.63 0.15
Si -1.16 1.68 -1.06
C -0.75 -0.72 0.31
C -0.53 -1.84 -0.54
N -1.33 -2.83 -0.08
S -2.21 -2.41 1.21
O -1.63 -0.87 1.30
H 3.15 -0.05 0.08
H 1.89 -1.00 0.88
H 2.25 0.65 1.44
H 1.20 0.02 -1.22
H -0.14 1.15 1.11
H -0.73 3.08 -0.91
H -2.59 1.54 -0.75
H -0.88 1.19 -2.42

Changing bonds at start, saddle and product (Å; atoms numbered as listed): S8–O9 5.08, 1.93, 1.65